Isomers, calculated energies in kJ/mol (gas phase, electronic energies; best shapes found; ±2 kJ/mol)

| isomer | energy |
|---|---|
| CC1=CCC=C1C(C)N | 0 |
| CC1=C(C(C)N)C=CC1 | 2 |
| C[C@@H]1C=CC=C1[C@@H](C)N | 9 |
| C[C@@H](N)C1=CC=C[C@@H]1C | 14 |

| isomer | energy |
|---|---|
| C[C@@H]1S[C@@]1(F)N=O | 0 |
| C=CC(F)(S)N=O | 19 |
| C=CC1(F)SN1O | 29 |
| C=CC(F)([S-])[NH+]=O | 66 |

| isomer | energy |
|---|---|
| CCC=C=C/C=C(/C)Cl | 0 |
| CCC#C/C=C\C(C)Cl | 4 |
| C=C(Cl)C1C=C1CCC | 92 |

| isomer | energy |
|---|---|
| C=COC(C)CCC=C=N | 0 |
| C=CO[C@@H](C)C[C@@H]1C=C1N | 98 |
| C=COC(C)C/C=C/[C]N | 113 |

| isomer | energy |
|---|---|
| C=C1CCOC1F | 0 |
| C/C=C(\C=O)CF | 13 |
| FCC1=COCC1 | 22 |
| O=CC1(CF)CC1 | 38 |
| FCC1C=[O+][CH-]C1 | 224 |

| isomer | energy |
|---|---|
| CCC(CC)=NC | 0 |
| C=CC(CC)NC | 42 |
| CCC1(NC)CC1 | 62 |
| CCC1([NH2+]C)[CH-]C1 | 342 |